Loss of methane: 10 computed examples (gas phase, electronic energies; products apart; closed-shell steps only; machine-learned potential)

reaction energy, barrier in eV
C[C@@H](N)C1([C@@H](C)O)CCC1 → C.CC(O)C1(C=N)CCC1: +0.82 ± 0.03, 3.85 ± 0.09
CC/C(N)=C(\CC)[SiH2]C → C.CCC(=N)C(=[SiH2])CC: +1.88 ± 0.03, 2.68 ± 0.03
C=C(C)OP(C)O → C.C=C(C)OP=O: +0.35 ± 0.02, 2.83 ± 0.02
CC#C[C@@H](C)[C@H](C)N → C.CC#CC(C)C=N: +0.74 ± 0.02, 3.86 ± 0.09
CCPC(F)=C(C)C → C.C=PC(F)=C(C)C: +0.83 ± 0.02, 3.96 ± 0.09
CC(O)=C=C(F)C(C)=C=O → C.CC(=C=O)C(F)=C=C=O: +0.22 ± 0.03, 4.00 ± 0.03
CC(O)(C[SiH3])CCl → C.O=C(C[SiH3])CCl: +0.47 ± 0.02, 4.02 ± 0.02
C[C@@H](N)C1([C@@H](C)O)CCC1 → C.CC(N)C1(C=O)CCC1: +0.60 ± 0.03, 4.08 ± 0.03
CC1=CC(C)(F)CC1 → C.CC1=CCC(F)=C1: +1.03 ± 0.02, 3.57 ± 0.02
CNC1(C)CSSC1 → C.CN=C1CSSC1: +0.59 ± 0.03, 3.74 ± 0.09